Addition, calculated reaction energy and barrier (gas phase, electronic energies; relative to separate molecules; closed-shell steps only; from a machine-learned potential, ±0.8 kcal/mol)

reaction energy, barrier in kcal/mol
- N=C=C1CO1.ONC#CCl → N=C(C(Cl)=C=NO)C1CO1: -76, 25
- C1=CNPC1.CCC(S)CO → CC[C@H](S)CO[C@H]1CNPC1: -13, 60
- CCNSCO.O/C(Cl)=C(\F)Br → CCNSCO[C@](O)(Cl)[C@H](F)Br: -34, 49
- C/N=C(/N)S.C=CC1CN=N1 → C[C@H]([C@H]1CN=N1)N(C)C(N)=S: -34, 26
- CC/C(F)=C/S.OCC1=C(PS)OO1 → CC[C@](F)(CS)[C@]1(PS)OO/C1=C\O: -23, 42
- CP(C)CON.OCC(=S)C=S → CP(C)CONSC(C=S)CO: -12, 31
- CC(N)C(=N)O.CC=C=C1CS1 → C/C=C(\NC(=O)[C@H](C)N)[C@H]1CS1: -52, 36
- C=CC(F)N=O.NC1(F)CN1 → C[C@H](N[C@]1(F)CN1)[C@H](F)N=O: -18, 61
- C=C(C#N)CO.C=C(O)N1CO1 → C=C(CO)C(=N)CC(=O)N1CO1: -23, 21
- C#CC(C)NS.NC(=O)C1C=N1 → C[C@H](/C=C/OC(=N)[C@@H]1C=N1)NS: -14, 55
- COCC(=O)O.N/C=C\Cl → COCC(O)(O)C(Cl)C=N: 0, 44
- C=C1O/C1=C\S.C=NC1C=C1 → C=C1OC1(C=S)CNC1C=C1: -30, 6
- C=C1NC1=C.CC(=O)/N=C/S → C=C1NC1CN(C=S)C(C)=O: -42, 30
- C=CC1(F)CN1.F/C(Cl)=C/S → F[C@]1(CC[C@@](F)(Cl)C=S)CN1: -30, 23
- CC/C(N)=N\F.OCc1ccno1 → CCC(=N)N(F)C1C=C(CO)ON1: 20, 35